Hydrogen shift: 12 computed examples (electronic energies, gas phase; closed-shell steps only; machine-learned potential)

barrier, reaction energy in kcal/mol
CCCOC1CCN1 | CCCOC1[CH-]C[NH2+]1 | 82.8 ± 0.6 | 63.5 ± 0.6
O=C=C=C1CNS[SiH2]1 | [O-]C#CC1CN=[S+][SiH2]1 | 63.6 ± 0.6 | 38.2 ± 2.1
C=C1CN[C@@](C)(OC)[C@@H](S)C1 | C=C1C[NH2+]C(C)(OC)[C-](S)C1 | 71.4 ± 0.8 | 65.9 ± 0.8
C[C@@]1(S)[BH2-][N+]2=C=CC[C@]21Cl | C[C@@]1(S)BN2C=CC[C@]21Cl | 29.7 ± 2.1 | -81.7 ± 2.2
PC12BN1CCCC2 | PC12[BH2-][N+]1=CCCC2 | 29.4 ± 0.6 | 6.6 ± 0.6
NCC1=NCC=CS1 | NCC1=N[CH-]C=C[SH+]1 | 50.1 ± 0.6 | 45.1 ± 0.6
CN1OBNC(N)=C1NO | CN1[OH+][BH-]=NC(N)=C1NO | 89.8 ± 0.7 | 54.9 ± 0.7
OC[SiH]1CCN1 | OC[SiH]1[CH-]C[NH2+]1 | 77.2 ± 0.4 | 48.6 ± 0.4
CC1=C(C)C(C)=C(Cl)SC1 | CC1=C(C)C(C)C(Cl)=[S+][CH-]1 | 51.0 ± 0.7 | 27.3 ± 0.7
NC[C@@H]1OC[C@@H]1N | NCC1[OH+]C[C-]1N | 93.2 ± 0.5 | 90.4 ± 0.5
C=C1CC(C)=C2NC12 | C=C1[CH-]C(C)=C2[NH2+]C12 | 41.6 ± 0.7 | -2.7 ± 0.6
FC1=C2SCCN2CC1 | FC1C[CH-][N+]2=C1SCC2 | 58.9 ± 0.7 | 24.3 ± 0.6